Computed reactions and barriers (electronic energies, gas phase; reactants and products apart; closed-shell steps only)

C[C@H:1]1[C@@H](O)O[PH:2]1.OC(C(P)Br)[OH:3] → C[CH2:1][C@@H](O)O[PH:2][O:3][C@@H](O)[C@@H](P)Br (two become one): broken C1–P2, O3–H4; formed C1–H4, P2–O3; ΔE = -34.0 ± 0.8 kcal/mol, activation energy 50.4 ± 0.9 kcal/mol

* * *

CC/[CH:1]=C/C=[O+]\[BH2-:2]C → CC[CH2:1]/C=C\O[BH:2]C ([1,5] hydrogen shift): broken B2–H3; formed C1–H3; ΔE = -40.1 ± 0.6 kcal/mol, activation energy 14.4 ± 0.6 kcal/mol

* * *

C=C=C(CC)[CH2:1][N:2]1C[O:3]1 → C=C=C(CC)/[CH:1]=[N:2]/C[OH:3] (rearrangement): broken C1–H4, N2–O3; formed O3–H4; ΔE = -48.3 ± 0.6 kcal/mol, activation energy 43.6 ± 2.1 kcal/mol

C=C=C(CC)[CH2:1][N:2]1C[O:3]1 → C=C=C(CC)/[CH:1]=[N:2]\C[OH:3] (rearrangement): broken C1–H4, N2–O3; formed O3–H4; ΔE = -43.8 ± 0.6 kcal/mol, activation energy 51.2 ± 2.1 kcal/mol

CC[C:3](C[N:4]1[CH2:5][O:6]1)=[C:2]=[CH2:1] → CC[C:3]1(C[N:4]=[CH2:5])[CH2:1][C:2]1=[O:6] (rearrangement): broken N4–O6, C5–O6; formed C1–C3, C2–O6; ΔE = -43.2 ± 0.6 kcal/mol, activation energy 58.7 ± 0.7 kcal/mol

* * *

C(#[CH:3])[C@H:4]1[C@H]2O[N:5]21.C[C:2](C(=O)Cl)=[CH2:1] → C[C@@:2]1(C(=O)Cl)[CH2:1][CH:3]=C=[CH:4][C@H]2O[N:5]21 (two become one): broken C4–N5; formed C1–C3, C2–N5; ΔE = -43.7 ± 0.8 kcal/mol, activation energy 19.2 ± 2.2 kcal/mol

CC(C(Cl)=[O:2])=[CH2:1].O1[C@@H]2[C@H]([C:4]#[CH:3])N12 → CC1=C(Cl)[O:2][C:4]([C@H]2[C@H]3ON23)=[CH:3][CH2:1]1 ([4+2] cycloaddition): formed C1–C3, O2–C4; ΔE = -36.4 ± 0.8 kcal/mol, activation energy 26.4 ± 0.8 kcal/mol

* * *

CN[C@@H:1]1CC(=N)[C@@H:2]([F:3])[O:4]1 → CN[CH:1](CC(=N)[CH:2]=[O:4])[F:3] (rearrangement): broken C1–O4, C2–F3; formed C1–F3; ΔE = 2.8 ± 0.6 kcal/mol, activation energy 40.2 ± 0.6 kcal/mol

CN[C@H:1]1[CH2:2]C(=N)[C@H](F)[O:3]1 → CN/[CH:1]=[CH:2]/C(=N)C(F)[OH:3] (rearrangement): broken C1–O3, C2–H4; formed O3–H4; ΔE = 4.4 ± 0.6 kcal/mol, activation energy 55.4 ± 0.6 kcal/mol

CN[C@H]1O[C@H](F)[C:2](=[NH:3])[CH2:1]1 → CN[C@@H](O[C@H](F)[C:2]#[N:3])[CH3:1] (rearrangement): broken C1–C2, N3–H4; formed C1–H4; ΔE = 7.3 ± 0.6 kcal/mol, activation energy 101.6 ± 0.7 kcal/mol

* * *

NC(C1=C([OH:2])CCC1)=[CH2:1] → N/C(=C1\CCCC1=[O:2])[CH3:1] ([1,5] hydrogen shift): broken O2–H3; formed C1–H3; ΔE = -11.7 ± 0.6 kcal/mol, activation energy 17.5 ± 0.6 kcal/mol

OC1=C(C(=[CH2:1])[NH2:2])CCC1 → OC1=C(C([CH3:1])=[NH:2])CCC1 ([1,3] hydrogen shift): broken N2–H3; formed C1–H3; ΔE = -9.3 ± 0.6 kcal/mol, activation energy 67.5 ± 0.6 kcal/mol

C=C(N)C1=[C:1]([OH:2])[CH2:3]CC1 → C=C(N)C(CC[CH3:3])=[C:1]=[O:2] (rearrangement): broken C1–C3, O2–H4; formed C3–H4; ΔE = 16.7 ± 0.6 kcal/mol, activation energy 87.0 ± 0.6 kcal/mol

* * *

C=C(CCl)[C:1](Cl)([Br:2])[CH2:3]CC → C=C(CCl)/[C:1](Cl)=[CH:3]/CC.[BrH:2] (loss of hydrogen bromide): broken C1–Br2, C3–H4; formed Br2–H4; ΔE = 14.5 ± 0.7 kcal/mol, activation energy 44.0 ± 0.7 kcal/mol

C=C(CCl)[C:1](Br)([Cl:2])[CH2:3]CC → C=C(CCl)/[C:1](Br)=[CH:3]\CC.[ClH:2] (loss of hydrogen chloride): broken C1–Cl2, C3–H4; formed Cl2–H4; ΔE = 16.6 ± 0.7 kcal/mol, activation energy 51.6 ± 0.7 kcal/mol

CCCC(Cl)(Br)[C:2](=[CH2:1])[CH2:3][Cl:4] → CCCC(Cl)(Br)[C:2]1([Cl:4])[CH2:1][CH2:3]1 (rearrangement): broken C3–Cl4; formed C1–C3, C2–Cl4; ΔE = 7.1 ± 0.7 kcal/mol, activation energy 69.1 ± 2.2 kcal/mol

C[CH2:3]CC(Cl)(Br)[C:2](CCl)=[CH2:1] → C[C@H:3]1C[C@](Cl)(Br)[C@:2]1(CCl)[CH3:1] (rearrangement): broken C3–H4; formed C1–H4, C2–C3; ΔE = -1.0 ± 0.7 kcal/mol, activation energy 102.4 ± 0.7 kcal/mol

* * *

C[CH:1]([OH:2])[NH:3]PN → C[CH:1]=[O:2].NP[NH2:3] (loss of acetaldehyde): broken C1–N3, O2–H4; formed N3–H4; ΔE = 13.6 ± 0.4 kcal/mol, activation energy 47.1 ± 0.5 kcal/mol

CC(O)[NH:1][PH:2][NH2:3] → CC(O)[N:1]=[PH:2].[NH3:3] (loss of ammonia): broken N1–H4, P2–N3; formed N3–H4; ΔE = 36.3 ± 0.4 kcal/mol, activation energy 50.9 ± 0.4 kcal/mol

C[CH:1]([OH:2])[NH:3]PN → C/[CH:1]=[N:3]/PN.[OH2:2] (loss of water): broken C1–O2, N3–H4; formed O2–H4; ΔE = 15.5 ± 0.4 kcal/mol, activation energy 55.0 ± 0.4 kcal/mol

C[CH:1]([OH:2])[NH:3]PN → C/[CH:1]=[N:3]\PN.[OH2:2] (loss of water): broken C1–O2, N3–H4; formed O2–H4; ΔE = 16.6 ± 0.4 kcal/mol, activation energy 61.2 ± 0.4 kcal/mol

NPN[CH:2]([CH3:1])[OH:3] → NPN[CH:2]=[CH2:1].[OH2:3] (loss of water): broken C1–H4, C2–O3; formed O3–H4; ΔE = 15.1 ± 0.4 kcal/mol, activation energy 63.4 ± 0.4 kcal/mol

NP[NH:3][CH:2](O)[CH3:1] → NP/[N:3]=[CH:2]/O.[CH4:1] (loss of methane): broken C1–C2, N3–H4; formed C1–H4; ΔE = 10.4 ± 0.4 kcal/mol, activation energy 96.3 ± 0.4 kcal/mol

* * *

CO/[CH:2]=N/C(Cl)=N\[CH3:1] → CO[CH2:2]/N=C(/Cl)N=[CH2:1] ([1,5] hydrogen shift): broken C1–H3; formed C2–H3; ΔE = 16.4 ± 0.6 kcal/mol, activation energy 41.6 ± 0.6 kcal/mol

CO/C=[N:2]/C(Cl)=N\[CH3:1] → CO/C=[NH+:2]/[C-](Cl)N=[CH2:1] ([1,4] hydrogen shift): broken C1–H3; formed N2–H3; ΔE = 48.9 ± 0.6 kcal/mol, activation energy 62.2 ± 0.6 kcal/mol

* * *

CC(C)[CH:1](O)[N:2](N)[CH:3](C)C → CC(C)[CH2:1]O.C[C:3](C)=[N:2]N (fragmentation): broken C1–N2, C3–H4; formed C1–H4; ΔE = 10.1 ± 0.7 kcal/mol, activation energy 69.2 ± 2.1 kcal/mol

CC(C)[CH:1]([OH:2])[N:3](N)C(C)C → CC(C)[CH:1]=[O:2].CC(C)[NH:3]N (fragmentation): broken C1–N3, O2–H4; formed N3–H4; ΔE = 13.1 ± 0.7 kcal/mol, activation energy 74.5 ± 0.7 kcal/mol

CC(C)[CH:1]([OH:2])[N:3]([NH2:4])[CH:5](C)C → CC(C)[CH:1]=[O:2].C[C:5](C)=[NH:3].[NH3:4] (fragmentation): broken C1–N3, O2–H6, N3–N4, C5–H7; formed N3–H7, N4–H6; ΔE = -2.5 ± 0.7 kcal/mol, activation energy 83.2 ± 0.7 kcal/mol

* * *

C1CC(=[CH2:3])[NH:4]C1.C=C(F)[CH:1]=[O:2] → C=C(F)[CH:1]([OH:2])[CH2:3]C1=[N:4]CCC1 (addition): broken N4–H5; formed C1–C3, O2–H5; ΔE = -27.1 ± 0.8 kcal/mol, activation energy 4.7 ± 0.8 kcal/mol

C1CC(=[CH2:3])[NH:4]C1.O=C[C:2](F)=[CH2:1] → O=C[C:2](F)([CH3:1])[CH2:3]C1=[N:4]CCC1 (addition): broken N4–H5; formed C1–H5, C2–C3; ΔE = -34.1 ± 0.8 kcal/mol, activation energy 22.7 ± 0.8 kcal/mol

* * *

CO[C@:1]1([Cl:2])[C@H:3](C)[C@:4]1(C)N → CO/[C:1](=[CH:3]\C)[C:4](C)(N)[Cl:2] (rearrangement): broken C1–Cl2, C3–C4; formed Cl2–C4; ΔE = -12.3 ± 0.6 kcal/mol, activation energy 25.6 ± 0.6 kcal/mol

C[O:1][C@:2]1(Cl)[C@H:3](C)[C@:4]1(C)[NH2:5] → C/[CH:3]=[C:2](/Cl)[C:4](C)=[NH:5].C[OH:1] (loss of methanol): broken O1–C2, C3–C4, N5–H6; formed O1–H6; ΔE = 5.7 ± 0.6 kcal/mol, activation energy 49.3 ± 0.6 kcal/mol